Easiest reactions found, calculated (gas phase, electronic energies; reactants and products apart; closed-shell steps only)

Start: C=[N+]=[N-].CN
1. N#N.[CH2-][NH2+]C; barrier 26 ± 1 kcal/mol   ΔE -4 ± 1 kcal/mol
2. C=N[N-][NH2+]C; barrier 35 ± 1 kcal/mol   ΔE 27 ± 1 kcal/mol
3. CNCN=N; barrier 43 ± 1 kcal/mol   ΔE -12 ± 1 kcal/mol
4. C=NNCN; barrier 49 ± 1 kcal/mol   ΔE -19 ± 1 kcal/mol
5. C=NNNC; barrier 53 ± 1 kcal/mol   ΔE 3 ± 1 kcal/mol
6. CN[N+](C)=[N-]; barrier 53 ± 1 kcal/mol   ΔE 15 ± 1 kcal/mol
Start: C=C/C=C/OC.[N-]=[N+]=CC1CCC1
1. CO/C=C/[C@H]1C[C@@H](C2CCC2)N=N1; barrier 18 ± 1 kcal/mol   ΔE -35 ± 1 kcal/mol
2. C=C[C@H]1[C@H](C2CCC2)N=N[C@@H]1OC; barrier 20 ± 1 kcal/mol   ΔE -33 ± 1 kcal/mol
3. C=C[C@H]1[C@H](OC)N=N[C@H]1C1CCC1; barrier 20 ± 1 kcal/mol   ΔE -32 ± 1 kcal/mol
Start: C=P.[N-]=[N+]=CCl
1. ClC1N=NCP1; barrier -1 ± 1 kcal/mol   ΔE -45 ± 1 kcal/mol
2. ClC1CPN=N1; barrier 1 ± 1 kcal/mol   ΔE -50 ± 1 kcal/mol
3. C=[PH]=N/N=C/Cl; barrier 15 ± 1 kcal/mol   ΔE -12 ± 1 kcal/mol
Start: FB(F)F.[N-]=[N+]=CCl
1. FB(F)N(F)/N=C/Cl; barrier 51 ± 1 kcal/mol   ΔE 41 ± 1 kcal/mol
2. FB(F)N(F)/N=C\Cl; barrier 52 ± 1 kcal/mol   ΔE 43 ± 1 kcal/mol
3. F[B-](F)=N/[N+](F)=C\Cl; barrier 67 ± 1 kcal/mol   ΔE 59 ± 1 kcal/mol
Start: CCSC(O)F.NC1CCS1
1. CCS[C@H](F)OCC[C@H](N)S; barrier 63 ± 1 kcal/mol   ΔE -9 ± 1 kcal/mol
Start: COC1(C)[BH2-][NH2+]1.O=CCP1SS1
1. COC1(C)[NH2+][BH-]1C=O.CP1SS1; barrier 56 ± 1 kcal/mol   ΔE -9 ± 1 kcal/mol
Start: C=C(OCC)C(C)(O)CC
1. C=C.CCO/C(C)=C(/C)O; barrier 60 ± 1 kcal/mol   ΔE 27 ± 1 kcal/mol
2. C#CC(C)(O)CC.CCO; barrier 85 ± 1 kcal/mol   ΔE 37 ± 1 kcal/mol
3. C.C=C(OCC)C(=O)CC; barrier 91 ± 1 kcal/mol   ΔE 8 ± 1 kcal/mol
Start: C=C1NC1=O.FC[C@H]1C[C@@H]1S
1. C[C@@]1(S[C@H]2C[C@@H]2CF)NC1=O; barrier 42 ± 2 kcal/mol   ΔE -34 ± 1 kcal/mol
2. O=C1N[C@@H]1CS[C@H]1C[C@@H]1CF; barrier 65 ± 1 kcal/mol   ΔE -29 ± 1 kcal/mol
Start: COCC(C)(CN)CF
1. C=C(CF)COC.[CH2-][NH3+]; barrier 91 ± 1 kcal/mol   ΔE 93 ± 1 kcal/mol
2. C=N.COCC(C)CF; barrier 105 ± 1 kcal/mol   ΔE 23 ± 1 kcal/mol
3. COCCC(C)(N)CF; barrier 121 ± 1 kcal/mol   ΔE -2 ± 1 kcal/mol
Start: C[C@H](F)C1=C[C@@]2(CC=C2Br)C1
1. C=C/C(Br)=C1/C=C(C(C)F)C1; barrier 33 ± 1 kcal/mol   ΔE -11 ± 1 kcal/mol
2. C=C/C(Br)=C1\C=C(C(C)F)C1; barrier 34 ± 1 kcal/mol   ΔE -11 ± 1 kcal/mol
3. CC(F)C1=CC(C/C=C/Br)=C1; barrier 75 ± 2 kcal/mol   ΔE 30 ± 1 kcal/mol
4. C=C(CC1=CC=C1Br)C(C)F; barrier 78 ± 2 kcal/mol   ΔE 29 ± 1 kcal/mol
Start: CCC(Br)(CO)C(=N)F
1. C=O.CC/C(Br)=C(/N)F; barrier 47 ± 1 kcal/mol   ΔE 28 ± 1 kcal/mol
2. CCC1(Br)COC1=N.F; barrier 52 ± 1 kcal/mol   ΔE 16 ± 1 kcal/mol
3. Br.CC/C(=C/O)C(=N)F; barrier 56 ± 1 kcal/mol   ΔE 5 ± 1 kcal/mol
4. Br.C/C=C(/CO)C(=N)F; barrier 59 ± 1 kcal/mol   ΔE 19 ± 1 kcal/mol
5. CC[C@]1(Br)CO[C@]1(N)F; barrier 63 ± 1 kcal/mol   ΔE 5 ± 1 kcal/mol
6. CCC(F)(CO)C(=N)Br; barrier 63 ± 1 kcal/mol   ΔE 5 ± 1 kcal/mol
7. C=C.N/C(F)=C(\Br)CO; barrier 69 ± 1 kcal/mol   ΔE 36 ± 1 kcal/mol
8. C=O.CCC(Br)C(=N)F; barrier 98 ± 1 kcal/mol   ΔE 20 ± 1 kcal/mol
9. CCC(Br)CO.N#CF; barrier 107 ± 1 kcal/mol   ΔE 33 ± 1 kcal/mol
Start: C=C(N)CPC.FPC1=NSS1
1. CPCC(N)CP(F)C1=NSS1; barrier 27 ± 1 kcal/mol   ΔE -25 ± 1 kcal/mol